Loss of ethylene: 10 computed examples (gas phase, electronic energies; products apart; closed-shell steps only; from a machine-learned potential)

reaction energy, barrier in kJ/mol
C=C(SCC)C(N)=O | C=C.CC(=S)C(N)=O | 94 ± 2 | 190 ± 3
C=CCC(=C)OCC | C=C.C=CCC(C)=O | 33 ± 1 | 208 ± 1
C=C(CCC)N(O)CC | C=C.CCC/C(C)=N\O | 28 ± 3 | 231 ± 3
CCN1C=C(S)N(N)C1 | C=C.NN1CN=CC1S | 66 ± 3 | 244 ± 3
C/C=C\C(=N)N(C)CC | C/C=C\C(N)=N\C.C=C | 91 ± 3 | 250 ± 3
CCC(=O)C(F)=S | C=C.O=C=C(F)S | 203 ± 2 | 268 ± 2
CCC(N)C(=O)C(C)(C)[SiH3] | C=C.CC(C)([SiH3])/C(O)=C\N | 179 ± 3 | 270 ± 3
CC/C(=N/OCl)C(C)CC | C/C=C(/CC)NOCl.C=C | 155 ± 3 | 295 ± 3
CCNC(C)(O)CO | C=C.CC(N)(O)CO | 81 ± 2 | 319 ± 2
C=C(CCC)N(O)CC | C=C.C=C(CCC)NO | 93 ± 3 | 330 ± 3